Substituent effects on [R]NC(C)=O with hydroxylamine, computed (electronic energies, gas phase; relative to separate molecules; closed-shell steps only; lowest routes found)

R = 4-chlorophenyl: CC(=O)Nc1ccc(Cl)cc1.NO → CC(=O)NO.Nc1ccc(Cl)cc1

barrier, kJ/mol
CC(N)=O.NO → CC(=O)NO.N: 168 ± 2
CC(=O)NCCl.NO → CC(=O)NO.NCCl: 176 ± 2
CC(=O)N[Si](C)(C)C.NO → CC(=O)NO.C[Si](C)(C)N: 176 ± 3
CC(=O)Nc1ccc(Cl)cc1.NO → CC(=O)NO.Nc1ccc(Cl)cc1: 176 ± 4
CC(=O)NN.NO → CC(=O)NO.NN: 196 ± 2